Isomers by computed energy, kcal/mol (gas phase, no zero-point energy; best shapes found; from a machine-learned potential, ±0.5 kcal/mol)

CCC(=O)/C=C(/C)CC < CCC1=C[C@H](C)[C@H](C)O1 < C=C(/C=C(\O)CC)CC < CC/C(O)=C/C1(C)CC1 < C=C(C)/C=C(/CC)OC
0, 2, 10, 18, 25